Calculated reaction path (electronic energies, gas phase; ±1.6 kJ/mol)

C=CCOC(=O)COO → C=CCOC1(O)COO1

Start (Å)
C -1.738 0.748 1.412
C -0.838 -0.113 0.549
O -1.141 -0.542 -0.535
O 0.333 -0.319 1.157
C 1.313 -1.059 0.390
O -3.021 0.871 0.866
O -2.878 1.640 -0.351
C 2.041 -0.151 -0.545
C 1.985 -0.284 -1.867
H -1.873 0.267 2.380
H -1.269 1.721 1.559
H 0.815 -1.861 -0.149
H 1.975 -1.473 1.145
H -2.603 0.934 -0.956
H 2.628 0.639 -0.093
H 1.382 -1.058 -2.322
H 2.530 0.379 -2.523

Saddle point (Å), 215 kJ/mol above the start
C -1.786 0.496 1.799
C -0.925 -0.184 0.764
O -1.415 -1.033 -0.090
O 0.348 -0.143 0.983
C 1.262 -0.787 0.042
O -2.863 0.932 1.039
O -2.107 1.169 -0.223
C 1.893 0.255 -0.813
C 1.854 0.208 -2.142
H -2.108 -0.195 2.584
H -1.211 1.322 2.225
H 0.718 -1.521 -0.542
H 1.986 -1.280 0.685
H -2.092 -0.332 -0.485
H 2.409 1.056 -0.301
H 1.332 -0.584 -2.662
H 2.346 0.959 -2.743

Product (Å), 97 kJ/mol from the start
C -1.635 0.393 1.961
C -0.807 -0.057 0.778
O -1.254 -1.111 0.007
O 0.500 -0.239 1.104
C 1.376 -0.630 0.034
O -2.011 1.584 1.241
O -1.109 1.199 0.112
C 1.467 0.403 -1.042
C 1.241 0.127 -2.324
H -2.494 -0.230 2.196
H -1.040 0.622 2.840
H 1.057 -1.586 -0.377
H 2.336 -0.758 0.529
H -2.018 -0.796 -0.484
H 1.740 1.404 -0.732
H 0.947 -0.867 -2.635
H 1.342 0.880 -3.091

Changing bonds at start, saddle and product (Å; atoms numbered as listed): O7-H14 0.97, 1.52, 2.27; C2-O7 2.83, 2.05, 1.45; O3-H14 2.12, 1.05, 0.96